Loss of carbon dioxide: 12 computed examples (gas phase, electronic energies; products apart; closed-shell steps only; from a machine-learned potential)

reaction energy, barrier in kJ/mol
- CC(=O)N[C@@H]1C(=O)OC[C@@H]1[SiH3] → CC(=O)N/C=C/C[SiH3].O=C=O: -5 ± 3, 266 ± 3
- O=C(O)[C@@H]1C(=O)OC[C@H]1Cl → O=C=O.OC1=CC(Cl)CO1: 54 ± 3, 118 ± 3
- O=C(O)C[C@@H]1COC(=O)[C@@H]1C(=O)O → C[C@@H]1COC(=O)[C@@H]1C(=O)O.O=C=O: -14 ± 2, 334 ± 2
- O=C(O)C[C@@H]1COC(=O)[C@@H]1C(=O)O → O=C(O)CC1C=C(O)OC1.O=C=O: 74 ± 2, 145 ± 2
- N/C=N\OC(=O)F → N/C=N\F.O=C=O: -3 ± 2, 277 ± 2
- CC(C(=N)Cl)C(=O)O → C/C=C(\N)Cl.O=C=O: 5 ± 2, 194 ± 2
- O=C(O)CC1CCOC1=O → CC1CCOC1=O.O=C=O: -19 ± 2, 324 ± 2
- O=C1OCCC1[N+](=O)[O-] → O=C=O.[O-][N+]1=CCCO1: 8 ± 3, 314 ± 3
- NOCC(=O)O → CON.O=C=O: -17 ± 2, 339 ± 2
- O=C1CC(C(=O)O)CO1 → O=C1CCCO1.O=C=O: -24 ± 2, 327 ± 2
- O=C1OC[C@@H](C2CC2)[C@@H]1O → C/C(=C/O)C1CC1.O=C=O: -12 ± 2, 333 ± 2
- O=COC1CCC1 → C1CCC1.O=C=O: -62 ± 1, 347 ± 2